[1,3] hydrogen shift, calculated reaction energy (gas phase, no zero-point energy; closed-shell steps only; ±0.6 kcal/mol)

(reaction energy; kcal/mol)
CC[SiH](C)C(=O)CP → CC[SiH](C)/C(O)=C/P: 3.6
C=C(O)/N=C(/S)N=O → C=C(O)/N=C(/[S-])[NH+]=O: 13.3
CC(=O)CC(=N)C(C)=O → C=C(O)C(=N)CC(C)=O: 9.6
C/C=C(\N)CC(C)CO → C/C=C(\[NH3+])[CH-]C(C)CO: 65.7
O=C(CC1CCC1)[SiH2]O → O[SiH2]/C(O)=C/C1CCC1: 5.0
CC(=O)N1CCCO1 → C=C([O-])[NH+]1CCCO1: 39.8